Loss of hydrogen, calculated (gas phase, no zero-point energy; products apart; closed-shell steps only; from a machine-learned potential)

barrier, reaction energy in eV
[BH3-]O/C(CCC)=[S+]\C>>BO/C(=C\CC)SC.[H][H]  1.53 ± 0.02  0.40 ± 0.02
C=C(O)C(C)/C=C(\N)CO>>C=C(O)/C(C)=C\C(=N)CO.[H][H]  2.93 ± 0.03  1.36 ± 0.03
C[SiH2]OC(O)SC>>C[Si@H]1CS[C@@H](O)O1.[H][H]  3.18 ± 0.02  0.33 ± 0.02
CC#CCNC>>C=C=C=CNC.[H][H]  3.65 ± 0.02  1.68 ± 0.02
C[SiH](C)CO>>C=[Si](C)CO.[H][H]  3.88 ± 0.02  2.52 ± 0.02
C[SiH](C)CO>>C[SiH](C)C=O.[H][H]  4.06 ± 0.02  1.27 ± 0.02